Substituent effects on [R]C1CO1 with fluoride, calculated (gas phase, no zero-point energy; relative to the pair in contact; products in contact; lowest routes found; machine-learned potential)

R = methylsulfinyl: CS(=O)C1CO1.[F-] → C=C([O-])S(C)=O.F

R,barrier / eV,reaction energy / eV
methoxycarbonyl,1.44 ± 0.09,-1.54 ± 0.02
methylthio,1.59 ± 0.02,-1.82 ± 0.02
H,1.81 ± 0.09,-1.64 ± 0.01
methylsulfinyl,1.84 ± 0.02,-1.53 ± 0.02
isopropenyl,1.85 ± 0.09,-1.43 ± 0.02
difluoromethyl,1.87 ± 0.09,-1.41 ± 0.02
phenoxy,1.93 ± 0.09,-1.72 ± 0.03
fluoromethyl,1.98 ± 0.02,-1.25 ± 0.02
cyclobutyl,1.99 ± 0.09,-1.41 ± 0.02